Calculated reaction energies (electronic energies, gas phase; products apart; closed-shell steps only; from a machine-learned potential, ±0.6 kcal/mol)

reactant: O=[N+]([O-])OCC1CC1
product: O=CC1CC1.O=NO
reaction energy: -20.7 kcal/mol

reactant: O=[N+]([O-])OCC1CC1
product: C=CCCO[N+](=O)[O-]
reaction energy: -5.1 kcal/mol

reactant: CCC(C)C(C)(C)/C(C)=C/O
product: C=CCC.CC(C)=C(C)CO
reaction energy: +25.7 kcal/mol

reactant: CC(NS)N(O)CO
product: C=O.CC(NO)NS
reaction energy: +19.8 kcal/mol

reactant: CC(NS)N(O)CO
product: CC(/N=C/O)NS.O
reaction energy: -32.0 kcal/mol

reactant: CC(NS)N(O)CO
product: C/C(=N\CO)NS.O
reaction energy: -28.9 kcal/mol

reactant: CC(NS)N(O)CO
product: CC(/N=C\O)NS.O
reaction energy: -32.1 kcal/mol

reactant: C=CN(C(O)=S)C(C)(N)Br
product: Br.C=CN(C(=C)N)C(O)=S
reaction energy: +12.5 kcal/mol

reactant: C=CN(C(O)=S)C(C)(N)Br
product: C=CN(C(=O)S)C(C)(N)Br
reaction energy: -7.2 kcal/mol